Lowest calculated barriers found (gas phase, electronic energies; relative to separate molecules; ±3 kJ/mol)

# CC1=C(N)P1.COC1C2=C1C2
  C=C1P[C@@]1(N)[C@]12C[C@H]1[C@@H]2OC   barrier 35 kJ/mol; ΔE = -306 kJ/mol